Ring closure (ring of 6), calculated (gas phase, no zero-point energy; closed-shell steps only; machine-learned potential, ±0.7 kcal/mol)

reaction energy, barrier in kcal/mol
C=C/C=C(/P)C=O>>PC1=COCC=C1  -3  23
CC(N)NCN=C=C=N>>CC1NC[N-]C(=C=N)[NH2+]1  17  23
C=N/C(CBr)=C1/C/C1=C\C>>CC1CN=C(CBr)C2=C1C2  -2  27
C=C/C(OC)=C(\C#N)C(C)C>>COC1=CCN=C=C1C(C)C  45  57